[R]C1CO1 with hydroxide: calculated barriers against R (gas phase, no zero-point energy; relative to the pair in contact; lowest routes found)

R = trifluoromethyl: FC(F)(F)C1CO1.[OH-] → [O-]C(CO)C(F)(F)F

barrier, kcal/mol
FC(F)(F)C1CO1.[OH-] → [O-]C(CO)C(F)(F)F: 7.2 ± 0.6
C1CO1.[OH-] → [O-]CCO: 8.4 ± 0.2
[OH-].c1csc(C2CO2)c1 → [O-]C(CO)c1cccs1: 10.6 ± 0.6
CC(C)C1CO1.[OH-] → CC(C)C([O-])CO: 10.6 ± 0.3
[OH-].c1ccc(C2CO2)cc1 → [O-]C(CO)c1ccccc1: 11.3 ± 0.4
CC(C)(C)C1CO1.[OH-] → CC(C)(C)C([O-])CO: 12.1 ± 0.3
[OH-].c1ccc(CC2CO2)cc1 → [O-]C(CO)Cc1ccccc1: 13.2 ± 0.4
NC1CO1.[OH-] → NC([O-])CO: 16.0 ± 0.3